Calculated reactions, lowest barriers found (electronic energies, gas phase; reactants and products apart; closed-shell steps only; machine-learned potential)

{
 "reactant": "C=CP1CC(N)CC1=C",
 "reactions_kcal_mol": [
  {
   "product": "C#C.CC1=PCC(N)C1",
   "reaction_energy": 37.1,
   "barrier": 61.4,
   "error": 0.6,
   "type": "loss of acetylene"
  },
  {
   "product": "NC1C=C2CCCP2C1",
   "reaction_energy": -12.8,
   "barrier": 63.7,
   "error": 2.1
  },
  {
   "product": "C=CP1CC=CC1=C.N",
   "reaction_energy": 9.7,
   "barrier": 64.2,
   "error": 0.6,
   "type": "loss of ammonia"
  },
  {
   "product": "C=CP1C[C@]2(N)C[C@]12C",
   "reaction_energy": 18.7,
   "barrier": 74.1,
   "error": 0.7
  },
  {
   "product": "C=CP(C)C(=C)CC=N",
   "reaction_energy": 14.1,
   "barrier": 98.5,
   "error": 0.6
  },
  {
   "product": "C=CP(CC=N)C(=C)C",
   "reaction_energy": 11.9,
   "barrier": 99.2,
   "error": 0.6
  },
  {
   "product": "NC1CC2=CCCP2C1",
   "reaction_energy": -12.8,
   "barrier": 102.1,
   "error": 0.7
  }
 ]
}
{
 "reactant": "CC(C)(F)SC(=O)Br",
 "reactions_kcal_mol": [
  {
   "product": "CC(C)(F)C(=O)SBr",
   "reaction_energy": -0.1,
   "barrier": 45.8,
   "error": 0.6
  },
  {
   "product": "C=C(C)F.OC(=S)Br",
   "reaction_energy": 33.1,
   "barrier": 51.4,
   "error": 0.6
  },
  {
   "product": "C=C(C)F.O=C(S)Br",
   "reaction_energy": 24.4,
   "barrier": 57.8,
   "error": 0.6
  },
  {
   "product": "CC(C)(F)OC(=S)Br",
   "reaction_energy": 14.0,
   "barrier": 58.0,
   "error": 0.6,
   "type": "[1,3] shift of a group"
  },
  {
   "product": "CC(C)=S.O=C(F)Br",
   "reaction_energy": 20.9,
   "barrier": 59.5,
   "error": 0.6
  },
  {
   "product": "C=C(C)SC(=O)Br.F",
   "reaction_energy": 14.6,
   "barrier": 62.5,
   "error": 0.6,
   "type": "loss of hydrogen fluoride"
  },
  {
   "product": "CC(C)(F)SBr.[C-]#[O+]",
   "reaction_energy": 10.2,
   "barrier": 64.5,
   "error": 2.1,
   "type": "loss of carbon monoxide"
  }
 ]
}
{
 "reactant": "C=C(O)OC(=C)C=S",
 "reactions_kcal_mol": [
  {
   "product": "C=C1OC(=O)CC1S",
   "reaction_energy": -38.6,
   "barrier": 25.4,
   "error": 0.6
  },
  {
   "product": "C=C=CSCC(=O)O",
   "reaction_energy": -15.4,
   "barrier": 29.1,
   "error": 0.6,
   "type": "[3,3] sigmatropic shift"
  },
  {
   "product": "C=C(C=S)OC(C)=O",
   "reaction_energy": -25.5,
   "barrier": 51.9,
   "error": 0.6,
   "type": "[1,3] hydrogen shift"
  }
 ]
}
{
 "reactant": "CC(O)CCBr.CC1OOC1=O",
 "reactions_kcal_mol": [
  {
   "product": "C[C@H]1OO[C@]1(O)O[C@H](C)CCBr",
   "reaction_energy": -1.2,
   "barrier": 39.8,
   "error": 0.8,
   "type": "addition"
  }
 ]
}
{
 "reactant": "FC1(Cl)CO1",
 "reactions_kcal_mol": [
  {
   "product": "O=C(F)CCl",
   "reaction_energy": -35.2,
   "barrier": 44.9,
   "error": 0.3
  },
  {
   "product": "O=C(Cl)CF",
   "reaction_energy": -26.9,
   "barrier": 59.0,
   "error": 0.4
  },
  {
   "product": "O=CC(F)Cl",
   "reaction_energy": -15.8,
   "barrier": 61.0,
   "error": 2.0
  }
 ]
}
{
 "reactant": "C=CC/N=C(/C)CS",
 "reactions_kcal_mol": [
  {
   "product": "CC1=NCCCSC1",
   "reaction_energy": -19.3,
   "barrier": 59.5,
   "error": 2.1
  },
  {
   "product": "C=C(CS)N1CC1C",
   "reaction_energy": 12.0,
   "barrier": 70.5,
   "error": 0.6
  },
  {
   "product": "C#C.C=NC(C)CS",
   "reaction_energy": 40.4,
   "barrier": 73.7,
   "error": 0.6,
   "type": "loss of acetylene"
  },
  {
   "product": "CC1=NC[C@H](C)[C@H]1S",
   "reaction_energy": -25.3,
   "barrier": 79.8,
   "error": 0.6
  }
 ]
}